Computed reactions and their energies (electronic energies, gas phase; products apart; closed-shell steps only; ±0.6 kcal/mol)

FC(F)C/C=[NH+]/[B-](F)(F)F
* FB(F)NC(F)CC(F)F, ΔE +11.4 kcal/mol
* F.FB(F)/N=C/CC(F)F, ΔE +38.9 kcal/mol
* C=CF.F/C=[NH+]/[B-](F)(F)F, ΔE +31.8 kcal/mol
* C=CF.F.FB(F)F.[C-]#[NH+], ΔE +65.9 kcal/mol
C#C[C@@](C)(F)C[C@H](C)O
* C=C1O[C@@H](C)C[C@]1(C)F, ΔE -31.3 kcal/mol
* C#CC(=C)CC(C)O.F, ΔE +12.8 kcal/mol
* C#C/C(C)=C/C(C)O.F, ΔE +11.3 kcal/mol
* C#CC(C)(F)CC=C.O, ΔE +14.5 kcal/mol
* C[C@H]1C[C@](C)(F)C=CO1, ΔE -34.9 kcal/mol
* C.C#CC(C)(F)CC=O, ΔE +12.9 kcal/mol
* C#CC(C)(C)F.CC=O, ΔE +12.5 kcal/mol
OCC1OCSN(P)CO1
* OCN(P)SCOC1CO1, ΔE +23.4 kcal/mol
* OCC(OCS)OCN=P, ΔE +13.7 kcal/mol
* O/C=C/OCSN(P)CO, ΔE +15.7 kcal/mol
* C=O.OCC1OCSN1P, ΔE +20.5 kcal/mol
* OCC(OC=S)OCNP, ΔE +2.0 kcal/mol
* OC1COCSN(P)CO1, ΔE +2.7 kcal/mol
CCC[N+]12C=C1[CH-]2
* C#C/C=N/CCC, ΔE -89.5 kcal/mol
* C1=[N+]2[CH-]C12.C=CC, ΔE -0.8 kcal/mol
* C#C.[C-]#[N+]CCC, ΔE -67.3 kcal/mol
C=CC(=O)/C(F)=C(\O)Cl
* C=C/C(O)=C(\F)C(=O)Cl, ΔE -8.0 kcal/mol
* C=C.O=C=C(F)C(=O)Cl, ΔE +31.9 kcal/mol
* C=CC(=O)C(F)=C=O.Cl, ΔE +25.1 kcal/mol
* O/C(Cl)=C(/F)C1=CCO1, ΔE +32.9 kcal/mol
* O=C(Cl)C1(F)CCC1=O, ΔE -5.2 kcal/mol
* C=C=C(O)/C(F)=C(\O)Cl, ΔE +32.9 kcal/mol
CC(C)[C@@H](C)/N=C(/N)[C@H](N)F
* CC(C)C(C)/N=C(/N)C=N.F, ΔE +14.4 kcal/mol
* CC(C)[C@@H](C)NC(=N)[C@H](N)F, ΔE -2.7 kcal/mol
CON(F)C(O)(S)CBr
* CON1SC1(O)CBr.F, ΔE -19.1 kcal/mol
* CONF.OC(=S)CBr, ΔE +9.0 kcal/mol
* CON(F)C(=S)CBr.O, ΔE +14.5 kcal/mol
* CON(F)C(=O)CBr.S, ΔE +10.7 kcal/mol
* CF.O=NC(O)(S)CBr, ΔE -15.5 kcal/mol
C=C(C)OCC=N
* C=CNCC(C)=O, ΔE -14.6 kcal/mol
* CC1(C)NC=CO1, ΔE -12.9 kcal/mol
* C=C=N.CC(C)=O, ΔE +7.1 kcal/mol
* C=C(C)O/C=C/N, ΔE +2.5 kcal/mol
* CC1CNC=CO1, ΔE -11.5 kcal/mol
* C=C1CC(N)CO1, ΔE -13.0 kcal/mol